Computed reactions and barriers (gas phase, no zero-point energy; products apart; closed-shell steps only; machine-learned potential)

reactant: [O-]/[C:1](=N/Cc1cc[cH:2]o1)[NH2:3]
product: O=[C:1]=NCC1=C[CH-][CH:2]([NH2:3])O1
bonds: broken C1–N3; formed C2–N3
barrier: 260 ± 3 kJ/mol
reaction energy: 155 ± 3 kJ/mol

reactant: CC([SiH3])=[C:3]=C(Cl)[CH2:2][BH2:1]
product: C/C([SiH3])=[C:3](\C(Cl)=[CH2:2])[BH2:1]
bonds: broken B1–C2; formed B1–C3
barrier: 14 ± 2 kJ/mol
reaction energy: -46 ± 2 kJ/mol

reactant: B[CH2:1][C:2](=C=C(C)[SiH3])[Cl:3]
product: B[CH:1]=[C:2]=C=C(C)[SiH3].[ClH:3]
bonds: broken C1–H4, C2–Cl3; formed Cl3–H4
barrier: 224 ± 2 kJ/mol
reaction energy: 76 ± 2 kJ/mol

reactant: CC(=O)/C(=[CH:1]/C)[C:2]1=C[S:3]1
product: CC(=O)C1=[C:2]=C[S:3][CH:1]1C
bonds: broken C2–S3; formed C1–S3
barrier: 140 ± 9 kJ/mol
reaction energy: 25 ± 9 kJ/mol

reactant: C[C:1]1([NH2:2])C=C(N)[CH2:3]CC1
product: C[C:1]1=CC(N)=[CH:3]CC1.[NH3:2]
bonds: broken C1–N2, C3–H4; formed N2–H4
barrier: 227 ± 3 kJ/mol
reaction energy: 57 ± 3 kJ/mol

reactant: CC1(N)CCCC([NH2:2])=[CH:1]1
product: CC1(N)CCCC(=[NH:2])[CH2:1]1
bonds: broken N2–H3; formed C1–H3
barrier: 278 ± 3 kJ/mol
reaction energy: -12 ± 3 kJ/mol

reactant: NC1=C[C:2]([CH3:1])([NH2:3])CCC1
product: NC1=C[C:2](=[CH2:1])CCC1.[NH3:3]
bonds: broken C1–H4, C2–N3; formed N3–H4
barrier: 301 ± 3 kJ/mol
reaction energy: 48 ± 3 kJ/mol

reactant: C[C:1]1([NH2:2])C=C(N)CC[CH2:3]1
product: C[C:1]1=[CH:3]CCC(N)=C1.[NH3:2]
bonds: broken C1–N2, C3–H4; formed N2–H4
barrier: 304 ± 3 kJ/mol
reaction energy: 51 ± 3 kJ/mol

reactant: CC1([NH2:1])CCC[C:3](N)=[CH:2]1
product: C[C@@]12CCC[C@@H:3](N)[C@@H:2]1[NH:1]2
bonds: broken N1–H4; formed N1–C2, C3–H4
barrier: 355 ± 3 kJ/mol
reaction energy: 68 ± 3 kJ/mol

reactant: C[C:1]1([NH2:2])C=C(N)CC[CH2:3]1
product: C[C:1](/C=C(/N)CC[CH3:3])=[NH:2]
bonds: broken C1–C3, N2–H4; formed C3–H4
barrier: 427 ± 3 kJ/mol
reaction energy: 44 ± 3 kJ/mol

reactant: N[C:2](/N=C(/CNO)N[NH2:1])=[O:3]
product: N[C:2]1([OH:3])N=C(CNO)N[NH:1]1
bonds: broken N1–H4; formed N1–C2, O3–H4
barrier: 165 ± 3 kJ/mol
reaction energy: 43 ± 3 kJ/mol

reactant: O=[C:2](/N=C(/CNO)N[NH2:1])[NH2:3]
product: O=[c:2]1nc(CNO)[nH][nH:1]1.[NH3:3]
bonds: broken N1–H4, C2–N3; formed N1–C2, N3–H4
barrier: 210 ± 3 kJ/mol
reaction energy: 16 ± 3 kJ/mol

reactant: C/[C:3](CCO)=C(\N)[O:2][CH3:1]
product: C[C:3](CCO)(C(N)=[O:2])[CH3:1]
bonds: broken C1–O2; formed C1–C3
barrier: 221 ± 9 kJ/mol
reaction energy: -149 ± 3 kJ/mol

reactant: C/C(CCO)=[C:2](/[O:1]C)[NH2:3]
product: CC(CCO)=[C:2]=[NH:3].C[OH:1]
bonds: broken O1–C2, N3–H4; formed O1–H4
barrier: 262 ± 3 kJ/mol
reaction energy: 111 ± 3 kJ/mol

reactant: CO/C([NH2:1])=[C:2](/C)CCO
product: COC(=[NH:1])[CH:2](C)CCO
bonds: broken N1–H3; formed C2–H3
barrier: 266 ± 3 kJ/mol
reaction energy: -48 ± 3 kJ/mol

reactant: CO/C(N)=C(/C)[CH2:1][CH2:2][OH:3]
product: CO/C(N)=C(/C)[CH:1]=[CH2:2].[OH2:3]
bonds: broken C1–H4, C2–O3; formed O3–H4
barrier: 307 ± 3 kJ/mol
reaction energy: 35 ± 3 kJ/mol

reactant: CO/[C:1](N)=[C:2](/C)CC[OH:3]
product: CO[C@H:1](N)[C@:2]1(C)CC[O:3]1
bonds: broken O3–H4; formed C1–H4, C2–O3
barrier: 324 ± 3 kJ/mol
reaction energy: 33 ± 3 kJ/mol